Easiest reactions found, calculated (electronic energies, gas phase; reactants and products apart; from a machine-learned potential)

reactant: CC(F)=S.O[C@]12S[C@H]1[C@@H]2S
product: C[C@](F)(S)S[C@H]1[C@@H]2S[C@@]21O
barrier: 1.24 ± 0.03 eV
reaction energy: -0.57 ± 0.03 eV

reactant: CC(F)=S.O[C@]12S[C@H]1[C@@H]2S
product: C[C@](F)(S)O[C@]12S[C@H]1[C@@H]2S
barrier: 1.31 ± 0.03 eV
reaction energy: -0.61 ± 0.03 eV

* * *

reactant: CC1CPC1=S.COCC(F)=S
product: CO/C=C(\F)SS[C@H]1PC[C@H]1C
barrier: 0.96 ± 0.04 eV
reaction energy: -0.73 ± 0.04 eV

reactant: CC1CPC1=S.COCC(F)=S
product: COCC(F)SSC1=C(C)CP1
barrier: 1.04 ± 0.04 eV
reaction energy: -0.93 ± 0.04 eV

reactant: CC1CPC1=S.COCC(F)=S
product: CC1CP(F)C1=S.COCC=S
barrier: 1.87 ± 0.09 eV
reaction energy: -0.75 ± 0.04 eV

reactant: CC1CPC1=S.COCC(F)=S
product: COC[C@](F)(S)P1C[C@@H](C)C1=S
barrier: 2.05 ± 0.04 eV
reaction energy: -0.86 ± 0.04 eV

* * *

reactant: C[C@H]1CO[C@@H](C)SP1
product: CCOCC(C)P=S
barrier: 2.27 ± 0.02 eV
reaction energy: +0.51 ± 0.02 eV

reactant: C[C@H]1CO[C@@H](C)SP1
product: C=CC.CC=O.P=S
barrier: 2.55 ± 0.02 eV
reaction energy: +2.08 ± 0.03 eV

reactant: C[C@H]1CO[C@@H](C)SP1
product: C=COCC(C)PS
barrier: 2.84 ± 0.02 eV
reaction energy: +0.84 ± 0.02 eV

reactant: C[C@H]1CO[C@@H](C)SP1
product: C=CSPC(C)CO
barrier: 3.09 ± 0.03 eV
reaction energy: +0.72 ± 0.02 eV

reactant: C[C@H]1CO[C@@H](C)SP1
product: C=C(C)PSC(C)O
barrier: 3.46 ± 0.03 eV
reaction energy: +0.45 ± 0.02 eV

reactant: C[C@H]1CO[C@@H](C)SP1
product: CC(=S)OCC(C)P
barrier: 3.51 ± 0.03 eV
reaction energy: +0.71 ± 0.03 eV

reactant: C[C@H]1CO[C@@H](C)SP1
product: C/C=P\SC(C)OC
barrier: 4.13 ± 0.03 eV
reaction energy: +0.81 ± 0.02 eV

* * *

reactant: S[C@H]1[SiH2]CO[C@H]1Cl
product: S/C=C/OC[SiH2]Cl
barrier: 1.42 ± 0.02 eV
reaction energy: -0.51 ± 0.02 eV

reactant: S[C@H]1[SiH2]CO[C@H]1Cl
product: O=CC(S)[SiH2]CCl
barrier: 2.71 ± 0.02 eV
reaction energy: -0.19 ± 0.02 eV

reactant: S[C@H]1[SiH2]CO[C@H]1Cl
product: C=C(Cl)OC[SiH2]S
barrier: 3.17 ± 0.02 eV
reaction energy: -0.03 ± 0.02 eV